Calculated relative energies of isomers, kcal/mol (electronic energies, gas phase; best shapes found; ±0.5 kcal/mol)

isomer,energy
CC(=N)C1PCC1=O,0
CC1=CPC2(CO2)N1,18
CC(=N)C1P=C1CO,28
CC(=N)[C@@H]1P[C@@]12CO2,41
C/C(N)=C1/PC12CO2,49

---

isomer,energy
BC1CP(C)C1=O,0
BC(=C)C(=O)PC,4
B/C(C)=C1\OP1C,9
BC(=C)/C(O)=P\C,13
BC1=C(PC)OC1,21

---

isomer,energy
C1=C2CC=C2CCC1,0
C=CC1=C=CCCC1,25
C/C=C1/C2=CCCC21,43

---

isomer,energy
NCC(=P)CC1CC1,0
NCC1(P)CC12CC2,13
CC(P)(CN)C1=CC1,24

---

isomer,energy
C=CCOC/C=C\C(C)=O,0
C=CCOCC/C=C\C=O,4
C1=COCC[C@@H]([C@@H]2CO2)C1,6
C=CCO/C=C/C=C\CO,11
C[C@@H]1CO[C@H]1/C=C\[C@H]1CO1,26
C=CCOCC=C=CCO,30
C=CCOC/C=C\C1CO1,30

---

isomer,energy
COP1CCC(N)CN1,0
COP1CC(CN)CN1,4
C=C(CN)CP(N)OC,15
CO/P=N\CC(C)CN,18
C=NP(CCCN)OC,25

---

isomer,energy
C=C1C(=O)COC1(S)CN,0
C=C(C(=O)CO)C(=S)CN,7
O=C(CO)C1=C([S-])C[NH2+]C1,9

---

isomer,energy
C=C(C)C1C=COCCC1,0
C=CCOC/C=C/C(=C)C,18
C=CCOCC1C=C(C)C1,26

---

isomer,energy
C=CCOCC/C=C/C(C)=O,0
C=CCOC/C=C/CC(C)=O,3
C=CCOC[C@@H]1C=C[C@@H](C)O1,7

---

isomer,energy
CC(N=C=O)SSC=O,0
CC1(N=C=O)OCSS1,4
CC1=NC(=O)OCSS1,6
CC(=S)NC(=O)OC=S,8